Calculated start, saddle point and product (electronic energies, gas phase; ±0.7 kcal/mol)

CC(S)=C=C=C1C=CC[SiH2]1 → CC(=S)C=C=C1C=CC[SiH2]1 ([1,3] hydrogen shift)

Start (Å)
C 0.7 2.8 2.8
C -0.4 2.1 2.2
S -2.0 2.6 2.9
C -0.4 1.2 1.2
C -0.3 0.3 0.3
C -0.2 -0.6 -0.6
C -1.3 -1.4 -1.2
C -1.0 -2.3 -2.1
C 0.4 -2.5 -2.5
Si 1.4 -1.2 -1.4
H 0.6 3.9 2.6
H 0.8 2.7 3.8
H 1.7 2.5 2.3
H -2.7 1.8 2.2
H -2.3 -1.2 -0.9
H -1.8 -2.8 -2.6
H 0.6 -2.3 -3.6
H 0.8 -3.5 -2.4
H 2.3 -1.9 -0.5
H 2.1 -0.2 -2.2

Saddle point (Å), 43.6 kcal/mol above the start
C 0.6 3.1 2.2
C -0.5 2.1 2.3
S -1.9 2.3 3.2
C -0.6 0.9 1.7
C -0.3 0.2 0.6
C -0.2 -0.6 -0.4
C -1.3 -1.1 -1.3
C -1.0 -2.0 -2.2
C 0.4 -2.5 -2.4
Si 1.3 -1.4 -1.1
H 0.2 4.1 2.2
H 1.2 3.0 3.1
H 1.3 2.9 1.4
H -1.8 0.8 2.4
H -2.3 -0.8 -1.1
H -1.8 -2.4 -2.9
H 0.8 -2.3 -3.4
H 0.5 -3.5 -2.2
H 2.1 -2.2 -0.1
H 2.2 -0.4 -1.7

Product (Å), -12.3 kcal/mol from the start
C -0.4 2.8 1.1
C -1.0 2.0 2.3
S -1.5 2.7 3.6
C -1.0 0.6 2.1
C -0.6 -0.1 1.0
C -0.2 -0.7 -0.0
C -1.0 -1.0 -1.2
C -0.4 -1.7 -2.2
C 1.1 -2.0 -2.1
Si 1.6 -1.3 -0.4
H -0.4 3.8 1.3
H 0.7 2.5 1.0
H -0.9 2.6 0.2
H -1.4 -0.0 3.0
H -2.0 -0.8 -1.3
H -0.9 -2.0 -3.1
H 1.7 -1.6 -2.9
H 1.2 -3.1 -2.1
H 2.0 -2.3 0.6
H 2.5 -0.2 -0.5

Bond lengths, start to saddle to product (Å; atoms in order): S3-H14 1.34, 1.68, 2.82; C4-H14 2.63, 1.44, 1.08